Calculated reactions (gas phase, no zero-point energy; relative to separate molecules; closed-shell steps only; machine-learned potential, ±0.7 kcal/mol)

NOC1(O)CCC=C(O)N1
- N=C(O)CCCC(=O)ON: activation energy 30.5 kcal/mol
- NO.O=C1CCC=C(O)N1: activation energy 39.1 kcal/mol
- NOC(N)(O)CCC=C=O: activation energy 46.0 kcal/mol
- O.[NH-]OC1=[NH+]C(O)=CCC1: activation energy 50.6 kcal/mol
- NOC1=NC(O)=CCC1.O: activation energy 52.1 kcal/mol
- NO.OC1=CCCC(O)=N1: activation energy 53.6 kcal/mol
- NOC1(O)CCCC(O)=N1: activation energy 76.9 kcal/mol
C=CF.CN(C)/C=N/O
- C[C@@H](F)[C@@H](N=O)N(C)C: activation energy 39.0 kcal/mol
- C[C@@H](F)[C@H](N=O)N(C)C: activation energy 39.2 kcal/mol
- CN(C)C(CCF)N=O: activation energy 42.2 kcal/mol
- CC(F)O/N=C/N(C)C: activation energy 49.6 kcal/mol
CCN1ONCC1C
- C/C=N/C(C)CNO: activation energy 59.7 kcal/mol